[1,2] shift of a group, calculated reaction energy and barrier (gas phase, no zero-point energy; closed-shell steps only; machine-learned potential)

reaction energy, barrier in kcal/mol
C#CCC1=CC([O-])(F)C=CC1=O>>C#CCC1=C([O-])C=CC1C(=O)F  -2.3 ± 0.8  49.3 ± 0.9
N#CC(=S)CN>>[CH2-][NH2+]C(=S)C#N  74.7 ± 2.1  77.5 ± 2.1
CC(Br)/N=N\C(=O)NCO>>C/C=[N+](Br)/N=C(/[O-])NCO  24.8 ± 0.8  36.2 ± 0.7
N#CC(=S)CN>>[C-]#[N+]C(=S)CN  20.2 ± 0.4  58.3 ± 0.4
CPC(N)C1NN1>>C[PH](N)=CC1NN1  11.5 ± 0.5  80.1 ± 0.5
C=C1SC(C)S1>>C=C1S[S+]1[CH-]C  32.9 ± 0.5  49.2 ± 2.0
C#CCC1=CC([O-])(F)C=CC1=O>>C#CCC1=CC(=O)C(F)C=C1[O-]  1.1 ± 0.8  7.8 ± 0.8
CC(C)ON(C)S>>C/N=[SH]/OC(C)C  -2.2 ± 0.5  45.9 ± 2.1
C=C(C)C(=C)[O-]>>C=C(C)C[C-]=O  28.9 ± 0.2  64.9 ± 0.2
O=C1C=CC([O-])(F)C=C1>>O=C1C=CC([O-])=CC1F  4.1 ± 0.6  7.2 ± 0.6